Computed reactions, easiest found (gas phase, no zero-point energy; reactants and products apart)

reaction, barrier, reaction energy (kJ/mol)
ClCc1nc#ccn1>>C#CC#N.N#CCCl  91 ± 2  -56 ± 2
ClCc1nc#ccn1>>ClCC1=NC=C2[C]N21  155 ± 2  121 ± 2
ClCc1nc#ccn1>>C=C1N=C=C(Cl)C=N1  318 ± 9  0 ± 9
ClCc1nc#ccn1>>Cl/C=C1/N=C=CC=N1  371 ± 2  -12 ± 9
ClCc1nc#ccn1>>ClC[n+]1[c-]nc#cc1  431 ± 3  192 ± 2
CCCC=O.O=C1SCC1=S>>CC/C=C\OC1(S)CSC1=O  115 ± 3  -21 ± 3
CCCC=O.O=C1SCC1=S>>CCCC(O)SC1=CSC1=O  127 ± 3  -34 ± 3
CCCC=O.O=C1SCC1=S>>CCCCOSC1=CSC1=O  200 ± 3  49 ± 3
CCCC=O.O=C1SCC1=S>>O=CCCCSC1=C(O)SC1  230 ± 3  -15 ± 3
CCCC=O.O=C1SCC1=S>>CC(CC=O)SC1=C(O)SC1  230 ± 3  -15 ± 3
C=NOC(=O)O[SiH2]N>>C#N.N[SiH2]OC(=O)O  141 ± 2  -138 ± 2
C=NOC(=O)O[SiH2]N>>N=COC(=O)O[SiH2]N  320 ± 3  -143 ± 2
CC1(Br)N=C1N.OBCO>>CC1(Br)C(=[NH2+])N1[BH-](O)CO  -9 ± 3  -38 ± 3